[1,2] hydrogen shift, calculated (gas phase, electronic energies; closed-shell steps only; machine-learned potential)

barrier, reaction energy in kcal/mol
- C/C(Br)=C/N → CC(Br)[C]N: 58 ± 1, 28 ± 1
- CSC(=O)[O-] → [CH2-][SH+]C(=O)[O-]: 82 ± 1, 54 ± 1
- CSN=C=S → C=[SH]#[N+][C-]=S: 69 ± 1, 42 ± 1
- O=c1[nH][nH]nc1Cl → [O-]C1=N[NH2+]N=C1Cl: 57 ± 1, 25 ± 1
- CCS/C(=N/N)C(C)CC → CCS/C(=[NH+]/[NH-])C(C)CC: 69 ± 1, 20 ± 1
- CC1=C/C(=C/N)N1 → CC1C=C(C=[NH2+])[N-]1: 60 ± 1, 38 ± 2